Isomers by computed energy, kcal/mol (gas phase, electronic energies; best shapes found)

| isomer | energy |
|---|---|
| O=C/C=C1\PCP1C=O | 0.0 |
| O=CP12=P(=C1/C=C\O)C2 | 0.2 ± 0.6 |
| O=CP12=P3(C1)OC=CC23 | 16.0 ± 0.7 |
| O=CP12=P(=C1C1CO1)C2 | 19.8 ± 0.7 |

| isomer | energy |
|---|---|
| C=C1S[C@H](O)C(=N)[C@H]1C | 0.0 |
| CC(=S)C(C)C(=N)C=O | 5.9 ± 0.7 |
| C=C1SN[C@H](C=O)[C@H]1C | 9.1 ± 0.7 |
| CC1=C(C)C(=N)COS1 | 10.7 ± 0.7 |
| C=C(S)C(C)C(=N)C=O | 11.2 ± 0.7 |
| C=C1SOCC(=N)C1C | 19.7 ± 0.7 |
| C[C@H]1C2=CO[C@]1(C)SN2 | 63.0 ± 0.7 |

| isomer | energy |
|---|---|
| CC12CCCN(C1)C(=O)C2 | 0.0 |
| CC1(CC=O)CC=CNC1 | 17.3 ± 0.7 |
| CC1(C=C=O)CCCNC1 | 21.5 ± 0.7 |
| C=NCC(C)(C=C=O)CC | 39.0 ± 0.7 |
| C=NCCCC(C)C=C=O | 40.4 ± 0.7 |
| CC1(C#CO)CCCNC1 | 51.6 ± 0.7 |

| isomer | energy |
|---|---|
| C=C/C(BC)=N\[SiH](F)Cl | 0.0 |
| CBC1=N[Si@H](Cl)C[C@@H]1F | 31.4 ± 0.6 |
| C=C(C#[N+][SiH2]Cl)[BH-](C)F | 37.6 ± 0.6 |
| C=C(F)/C(BC)=N\[SiH2]Cl | 55.5 ± 0.6 |
| CBC(/N=[SiH]\Cl)=C(\C)F | 62.2 ± 0.6 |
| CBC(/N=[SiH]\Cl)=C(/C)F | 63.9 ± 0.6 |

| isomer | energy |
|---|---|
| N#CC1CCSB1O | 0.0 |
| N=CC1=CCSB1O | 12.8 ± 0.6 |
| C=C(C#N)B(O)SC | 19.3 ± 0.6 |
| N=C=C1CCSB1O | 20.0 ± 0.6 |
| C=CC(=C=N)B(O)S | 36.2 ± 0.6 |
| N=C=CCCSB=O | 40.9 ± 0.6 |
| N=C=C(BO)CC=S | 62.8 ± 0.6 |

| isomer | energy |
|---|---|
| C=NC1=NCC(=C)OC1F | 0.0 |
| C=NC1=N[C@H]2C[C@H]2O[C@@H]1F | 11.1 ± 0.7 |
| C=C=C/N=C(/N=C)C(O)F | 24.2 ± 0.7 |
| C#CC/N=C(/N=C)C(O)F | 28.2 ± 0.7 |

| isomer | energy |
|---|---|
| CC/S(#[N+]/C=C\[O-])=C1/N=CN=C1C | 0.0 |
| C=C1N=CN=C1C1CON1SCC | 26.8 ± 0.9 |
| CC[S+](C1=C(C)[N-]C=N1)N1C=CO1 | 52.8 ± 0.9 |

| isomer | energy |
|---|---|
| CO/C=N/C(C)Br | 0.0 |
| C/C=N/COCBr | 10.1 ± 0.5 |
| C/C=N\COCBr | 12.4 ± 0.5 |
| CC(Br)N1COC1 | 19.7 ± 0.5 |
| CC1COCN1Br | 20.8 ± 0.5 |

| isomer | energy |
|---|---|
| SCC1=C(Cl)C=CC1 | 0.0 |
| SCC1=C(Cl)CC=C1 | 0.3 ± 0.6 |
| SCC1=CCC=C1Cl | 0.7 ± 0.6 |
| ClC1=CCCC12CS2 | 1.0 ± 0.6 |
| ClC1=C2CSC2CC1 | 11.0 ± 0.6 |

| isomer | energy |
|---|---|
| Cc1cc(=O)cc(C)o1 | 0.0 |
| CC#CC(=O)/C=C(/C)O | 31.2 ± 0.4 |
| CC#C/C(O)=C/C(C)=O | 31.5 ± 0.4 |
| CC#CC(=O)CC(C)=O | 36.4 ± 0.4 |
| C=C(C)OC(C)=C=C=O | 49.1 ± 0.4 |